Easiest reactions found, calculated (electronic energies, gas phase; products apart; closed-shell steps only; from a machine-learned potential)

Start: CC1=C(O)C(C)(C)COCC1
- CC1CCOCC(C)(C)C1=O: barrier 246 ± 2 kJ/mol, reaction energy -58 ± 2 kJ/mol
- CC(=C=O)CCOCC(C)C: barrier 376 ± 2 kJ/mol, reaction energy +47 ± 2 kJ/mol

---

Start: C=C=C=Cc1c[nH]c(Cl)n1
- C=C=C=CC1=NC(Cl)=NC1: barrier 216 ± 3 kJ/mol, reaction energy +46 ± 3 kJ/mol
- C=C=C/C=C1/C=NC(Cl)=N1: barrier 436 ± 3 kJ/mol, reaction energy -7 ± 3 kJ/mol

---

Start: C=CCCOCSC
- C=CCCOC.C=S: barrier 331 ± 2 kJ/mol, reaction energy +110 ± 2 kJ/mol

---

Start: BC(=C)C(C)(Br)C(C)(C)C
- CC(C)(C)[C@](C)(Br)[C@@H]1BC1: barrier 179 ± 3 kJ/mol, reaction energy +42 ± 3 kJ/mol
- BCC(C)(C)C(C)(Br)C=C: barrier 203 ± 3 kJ/mol, reaction energy -9 ± 3 kJ/mol
- CC(C)(C)[C@](C)(Br)[C@H]1BC1: barrier 219 ± 3 kJ/mol, reaction energy +51 ± 3 kJ/mol
- BC/C(=C(\C)Br)C(C)(C)C: barrier 275 ± 3 kJ/mol, reaction energy +22 ± 3 kJ/mol
- B[C@H]1CCC(C)(C)[C@@]1(C)Br: barrier 355 ± 3 kJ/mol, reaction energy -56 ± 3 kJ/mol

---

Start: C=C(/C=C/CC)PCC
- CCPC1=CC(CC)C1: barrier 186 ± 3 kJ/mol, reaction energy +38 ± 3 kJ/mol
- C=C.CC/C=C/C(C)=P: barrier 208 ± 3 kJ/mol, reaction energy +104 ± 3 kJ/mol
- CCC/C=C1\CCCP1: barrier 301 ± 9 kJ/mol, reaction energy -64 ± 3 kJ/mol
- C/C=C\C=C(/C)PCC: barrier 302 ± 3 kJ/mol, reaction energy -8 ± 3 kJ/mol

---

Start: CC1=CC[C@H]2C(=O)[C@H]2O1
- CC(=O)[C@H]1C[C@H]1C=C=O: barrier 166 ± 2 kJ/mol, reaction energy -78 ± 2 kJ/mol
- C=CC(C)=O.O=C1C=C1: barrier 197 ± 2 kJ/mol, reaction energy +107 ± 2 kJ/mol
- C=C1O[C@H]2[C@H]3C[C@@H]1[C@@]23O: barrier 272 ± 2 kJ/mol, reaction energy +26 ± 2 kJ/mol
- CC1=CCC(C=O)=CO1: barrier 273 ± 2 kJ/mol, reaction energy -147 ± 2 kJ/mol
- CC1=CCC=C(C=O)O1: barrier 276 ± 2 kJ/mol, reaction energy -130 ± 2 kJ/mol